Loss of formaldehyde, calculated (electronic energies, gas phase; products apart; closed-shell steps only)

barrier, reaction energy in eV
- CC#CN(CO)OC → C=O.CC#CNOC: 2.21 ± 0.02, +0.91 ± 0.02
- CC/C(C)=C(N)\C=C\CO → C=C/C(N)=C(/C)CC.C=O: 3.04 ± 0.09, +0.88 ± 0.03
- CC(C=O)C(C)(C)C=N → C=CC(C)(C)C=N.C=O: 3.39 ± 0.03, +1.35 ± 0.03
- C=C1C=C(C)CON1 → C=O.CC1=CC(=N)C1: 3.54 ± 0.03, +0.09 ± 0.02
- OCC1([SiH3])PCCCS1 → C=O.[SiH3]C1PCCCS1: 3.72 ± 0.03, +0.87 ± 0.03
- C=C1CS[C@@](C)(CO)[C@H]1C → C=C1CS[C@H](C)[C@H]1C.C=O: 4.10 ± 0.03, +0.94 ± 0.03